Calculated reaction energies (gas phase, no zero-point energy; products apart; ±3 kJ/mol)

CC[NH:2]C(=O)[NH:1]CC#N → CC[NH2+:2]/C([O-])=[N:1]/CC#N ([1,3] hydrogen shift): broken N1–H3; formed N2–H3; ΔE 112 kJ/mol

CC[NH:2]C(NCC#N)=[O:1] → CC/[N:2]=C(\NCC#N)[OH:1] ([1,3] hydrogen shift): broken N2–H3; formed O1–H3; ΔE 76 kJ/mol

CC[NH:3][C:2](=O)[NH:1]CC#N → CC[N:3]=[C:2]=O.N#CC[NH2:1] (fragmentation): broken N1–C2, N3–H4; formed N1–H4; ΔE 96 kJ/mol

N#CCNC(=[O:1])[NH:2][CH2:3][CH3:4] → N#CCNC([OH:1])=[NH:2].[CH2:3]=[CH2:4] (loss of ethylene): broken N2–C3, C4–H5; formed O1–H5; ΔE 157 kJ/mol

CC[NH:2]C(NC[C:3]#[N:4])=[O:1] → CC/[N:2]=C1/NC[C:3](=[NH:4])[O:1]1 (rearrangement): broken N2–H5; formed O1–C3, N4–H5; ΔE 64 kJ/mol

N#CCNC(=O)[NH:1][CH2:2][CH3:3] → N#CCNC(=O)[NH2:1].[CH2:2]=[CH2:3] (loss of ethylene): broken N1–C2, C3–H4; formed N1–H4; ΔE 90 kJ/mol


C#CNC(=[O:1])[NH:2]C(C)=O → C#CN/C([OH:1])=[N:2]\C(C)=O ([1,3] hydrogen shift): broken N2–H3; formed O1–H3; ΔE 61 kJ/mol

CC(=O)[NH:3][C:2](=O)[NH:1]C#[CH:4] → C(=[NH:1])=[CH2:4].CC(=O)[N:3]=[C:2]=O (fragmentation): broken N1–C2, N3–H5; formed C4–H5; ΔE 58 kJ/mol

C#C[NH:1][C:2](=O)[NH:3]C(C)=O → C#C[NH2:1].CC(=O)[N:3]=[C:2]=O (fragmentation): broken N1–C2, N3–H4; formed N1–H4; ΔE 117 kJ/mol